Lowest calculated barriers found (gas phase, electronic energies; relative to separate molecules)

# C/C=N/C(=O)F.C1=NSNC1
  CC(/N=C(\[O-])F)[N+]1=CCNS1   barrier 9.1 ± 0.8 kcal/mol   energy change +6.7 ± 0.8 kcal/mol
  C=CN(C(=O)F)C1CNSN1   barrier 28.5 ± 0.8 kcal/mol   energy change -14.9 ± 0.8 kcal/mol
  C/C=N/C(O)(F)N1CC=NS1   barrier 32.3 ± 0.8 kcal/mol   energy change -8.5 ± 0.8 kcal/mol
  CC(/N=C(\O)F)C1=NSNC1   barrier 37.2 ± 0.8 kcal/mol   energy change -15.1 ± 0.8 kcal/mol
  C[C@H](/N=C(\O)F)[C@H]1C=NSN1   barrier 46.9 ± 0.8 kcal/mol   energy change -12.3 ± 0.8 kcal/mol
  C[C@H](/N=C(\O)F)[C@@H]1C=NSN1   barrier 50.2 ± 1.0 kcal/mol   energy change -14.2 ± 0.8 kcal/mol
  CC/N=C(/F)OC1=NSNC1   barrier 57.7 ± 0.8 kcal/mol   energy change +1.3 ± 0.8 kcal/mol

---

# [BH3-][S+]1CC1S(C)=O
  C=C[S+](C)O[BH2-]S   barrier 34.6 ± 0.5 kcal/mol   energy change -21.6 ± 0.5 kcal/mol
  BSC(C)S(C)=O   barrier 45.2 ± 0.5 kcal/mol   energy change -34.4 ± 0.5 kcal/mol
  [BH3-]/[S+]=C/CS(C)=O   barrier 52.1 ± 2.1 kcal/mol   energy change +2.5 ± 0.5 kcal/mol
  [BH3-][S+]1CC1[S+]([CH2-])O   barrier 52.2 ± 0.5 kcal/mol   energy change +30.8 ± 0.5 kcal/mol
  [BH3-]S/C=C/[S+](C)O   barrier 61.4 ± 0.5 kcal/mol   energy change +13.8 ± 0.5 kcal/mol